Calculated reaction energies (gas phase, no zero-point energy; reactants and products apart; closed-shell steps only)

reaction, reaction energy (kcal/mol)
CCC1=COC1(OC)OC>>CCC(C=O)=C(OC)OC,-19.3 ± 0.4
CCC1=COC1(OC)OC>>C=O.CCC1=C(OC)OC1,20.0 ± 0.4
C=C(F)C(=C)B1CC1(C)C>>C=C(C)CBC(=C)C(=C)F,-10.6 ± 0.7
C=C(F)C(=C)B1CC1(C)C>>C=C1B2C(C)(C)CCC21F,15.0 ± 0.7
C=C(F)C(=C)B1CC1(C)C>>CC1(C)CB1C1=C(F)CC1,7.0 ± 0.7
C=C(F)C(=C)B1CC1(C)C>>C=C(F)C(=C)BC=C(C)C,-12.0 ± 0.7
C#C[C@@H]1[C@](C)(Br)[C@@]1(N)CO>>C=C=CC(C)(Br)C(=N)CO,-12.7 ± 0.7
C=C1[SiH2]CCCC1=S>>C=C1[SiH2]CCC=C1S,1.3 ± 0.6
C=C1[SiH2]CCCC1=S>>C=C1[SiH-]CCCC1=[SH+],47.6 ± 2.1
C=C1[SiH2]CCCC1=S>>CC12[SiH2]CCC=C1S2,14.5 ± 0.6
C=C1[SiH2]CCCC1=S>>C=C1[SiH2]C[C@@H]2C[C@]12S,12.5 ± 0.6
C=C1[SiH2]CCCC1=S>>C[C@@]12[SiH2][C@@H]1CCC2=S,12.7 ± 0.6
C=C(C(C)O)C(C)(C)O>>C[C@@H]1O[C@]1(C)C(C)(C)O,5.6 ± 0.4
C=C(C(C)O)C(C)(C)O>>C=CC(=C)C(C)(C)O.O,13.6 ± 0.4
C=C(C(C)O)C(C)(C)O>>CC(=O)C(C)C(C)(C)O,-18.0 ± 0.4
C=C(C(C)O)C(C)(C)O>>C=CC(C)O.CC(C)=O,10.9 ± 0.4
C=C(C(C)O)C(C)(C)O>>C.C=C(C(C)=O)C(C)O,4.4 ± 0.4
CC(C)/C(=C/Cl)ONP>>CC(C)C(=O)CCl.N=P,-28.6 ± 0.6
CC(C)/C(=C/Cl)ONP>>CC(C)C(=O)C(Cl)NP,-57.1 ± 0.6
CCN(CN)C(O)Cl>>CCN(C=O)CN.Cl,-5.1 ± 0.6
CCN(CN)C(O)Cl>>CCNCN.O=CCl,14.0 ± 0.6
CCN(CN)C(O)Cl>>C=C.NCNC(O)Cl,23.8 ± 0.6
C1=[S+][SiH-]O1.OCC(O)(O)Cl>>OC(O)(Cl)C[OH+][SiH-]OC=S,-3.0 ± 0.7
C1=[S+][SiH-]O1.OCC(O)(O)Cl>>O=CS[SiH-][OH+]CC(O)(O)Cl,-7.1 ± 0.7
C=NP(SN)C(C)(C)N>>C/N=P\SN.C=C(C)N,21.7 ± 0.6
C=NP(SN)C(C)(C)N>>C/N=P/SN.C=C(C)N,21.7 ± 0.6
C=NP(SN)C(C)(C)N>>C=NP(N)SC(C)(C)N,-18.7 ± 0.6
CC(=N)C(S)C(=O)Br>>Br.CC(=N)C1SC1=O,23.7 ± 0.6
CC(=N)C(S)C(=O)Br>>CC#N.[O-]/C(Br)=C\[SH2+],46.5 ± 0.6
CC(=N)C(S)C(=O)Br>>Br.CC(=N)C(S)=C=O,22.9 ± 0.7
CC(=N)C(S)C(=O)Br>>CC(=N)[C@@H]1S[C@]1(O)Br,15.6 ± 0.6
CC(=N)C(S)C(=O)Br>>CC#N.[O-]/C(Br)=C/[SH2+],47.7 ± 0.6
CC(=N)C(S)C(=O)Br>>CC1=N[C@@](O)(Br)[C@@H]1S,17.2 ± 0.6
CC(=N)C(S)C(=O)Br>>C=C(N)C(S)C(=O)Br,2.7 ± 0.6
CC1=C(Cl)N(N)NN1>>C[C-]([NH+]=N)/C(Cl)=N/N,-10.9 ± 0.6
CC1=C(Cl)N(N)NN1>>Cc1n[nH]nc1Cl.N,-51.9 ± 0.6
CC1=C(Cl)N(N)NN1>>C/C(NN)=C(\Cl)N=N,-10.8 ± 0.6
CCSC=O.N[C@@H]1C[C@H]2CN21>>CCS.O=CN[C@@H]1C[C@H]2CN21,-4.9 ± 0.8
CCSC=O.N[C@@H]1C[C@H]2CN21>>CCS[C@H](O)N[C@@H]1C[C@H]2CN21,-6.9 ± 0.8